Loss of hydrogen, calculated (gas phase, no zero-point energy; products apart; closed-shell steps only)

barrier, reaction energy in kcal/mol
OC1(F)NC[O+]1[BH2-]/C(F)=C/CS>>O=C(F)NCOB/C(F)=C/CS.[H][H]  17.6 ± 0.9  -39.9 ± 0.8
CC[C@@H]([SiH3])[C@@H](C)CO>>CC[C@H]1[SiH2]OC[C@@H]1C.[H][H]  38.7 ± 0.6  -13.6 ± 0.6
CC/C(C)=C(\[SiH3])CCO>>CC/C(C)=C1/CCO[SiH2]1.[H][H]  41.2 ± 0.6  -11.9 ± 0.6
SC1=C(S)SCC1>>S=C1CCSC1=S.[H][H]  46.2 ± 0.5  27.5 ± 0.5
C=N[C@@H](CC)[C@@]([SiH3])(S)CN>>C=NC(CC)/C(=C\N)S[SiH3].[H][H]  51.4 ± 0.7  11.6 ± 0.7
C=C(BO)CC>>C=C1CCB1O.[H][H]  71.2 ± 0.4  37.6 ± 0.4
CNCCO/C(=C/Cl)O[SiH3]>>CNCC1O/C(=C/Cl)O[SiH2]1.[H][H]  74.8 ± 0.7  13.7 ± 0.7
SC1=C(S)SCC1>>S=C1SCC=C1S.[H][H]  77.0 ± 0.5  19.4 ± 0.5
C[SiH2]CCCS>>C[SiH2]CCC=S.[H][H]  85.6 ± 0.4  34.4 ± 0.4
[BH3-][O+](C)C(=O)/C=C/C>>BCOC(=O)/C=C/C.[H][H]  89.8 ± 0.6  16.6 ± 0.6
C=CNP>>C=CN=P.[H][H]  92.8 ± 0.3  38.4 ± 0.3
C/C(Br)=C/N>>C=C(Br)C=N.[H][H]  102.2 ± 0.3  37.0 ± 0.3